Isomers, calculated energies in kcal/mol (electronic energies, gas phase; best shapes found; ±0.6 kcal/mol)

O=C(Cl)C1=CSCCO1 < O=C[C@]12O[C@H]1CS[C@H]2Cl < C=CSC(Cl)C(=O)C=O < O=C=C1OCCSC1Cl < O=C=C=C(Cl)SCCO < O=C/C(=C/Cl)OCC=S < O=C/C(=C\Cl)OCC=S < C=COC(=C=O)C(S)Cl
0.0, 20.3, 22.8, 27.0, 34.4, 36.4, 38.8, 45.9